Easiest reactions found, calculated (electronic energies, gas phase; products apart; closed-shell steps only; machine-learned potential)

From CC(C)(C)C(O)=C=C=O
- CC(C)(C)C(=O)C=C=O: activation energy 32 ± 1 kcal/mol; ΔE = -18 ± 1 kcal/mol  ([1,3] hydrogen shift)
- CC(C)(C)C(=O)C#CO: activation energy 52 ± 1 kcal/mol; ΔE = 18 ± 1 kcal/mol  ([1,5] hydrogen shift)
- CC(C)(C)C#CC(=O)O: activation energy 59 ± 1 kcal/mol; ΔE = -7 ± 1 kcal/mol  ([1,3] shift of a group)

From C=CCC/C(=N\C)[Si](C)(C)C
- C=CC.C=NC(=C)[Si](C)(C)C: activation energy 72 ± 2 kcal/mol; ΔE = 19 ± 1 kcal/mol  (loss of propene)
- C=C(NC)[Si](C)(C)C.C=C=C: activation energy 72 ± 1 kcal/mol; ΔE = 33 ± 1 kcal/mol
- C/N=C1\CCCCC[Si]1(C)C: activation energy 96 ± 1 kcal/mol; ΔE = -15 ± 1 kcal/mol

From C/C=C/C(=O)C(C)PNC
- C/C=C/[C@@]1(O)[C@H](C)P1NC: activation energy 47 ± 1 kcal/mol; ΔE = 14 ± 1 kcal/mol
- C/C=C/C=O.C/C=P\NC: activation energy 56 ± 1 kcal/mol; ΔE = 24 ± 1 kcal/mol
- CC[C@@H]1C(=O)[C@H](C)PN1C: activation energy 69 ± 1 kcal/mol; ΔE = -10 ± 1 kcal/mol
- CNP1[C@H](C)C(=O)C[C@@H]1C: activation energy 74 ± 1 kcal/mol; ΔE = -21 ± 1 kcal/mol

From CC[C@@]1([C@@H](F)Cl)CO1
- CC[C@@H](C=O)[C@@H](F)Cl: activation energy 60 ± 2 kcal/mol; ΔE = -19 ± 1 kcal/mol
- C/C=C(\CO)C(F)Cl: activation energy 68 ± 1 kcal/mol; ΔE = -8 ± 1 kcal/mol
- CC/C(CO)=C(\F)Cl: activation energy 68 ± 1 kcal/mol; ΔE = -7 ± 1 kcal/mol
- C/C=C(/CO)C(F)Cl: activation energy 68 ± 1 kcal/mol; ΔE = -8 ± 1 kcal/mol
- CC[C@]1(Cl)OC[C@H]1F: activation energy 74 ± 1 kcal/mol; ΔE = -5 ± 1 kcal/mol
- C/C=C\C(F)Cl.C=O: activation energy 84 ± 1 kcal/mol; ΔE = 12 ± 1 kcal/mol  (loss of formaldehyde)
- C=O.CC/C=C(/F)Cl: activation energy 86 ± 1 kcal/mol; ΔE = 13 ± 1 kcal/mol  (loss of formaldehyde)

From NC/C=C/C(=C=O)ON
- NC/C=C/C(=O)C(N)=O: activation energy 30 ± 2 kcal/mol; ΔE = -82 ± 1 kcal/mol  ([1,3] shift of a group)
- N=O.NCCC=C=C=O: activation energy 56 ± 1 kcal/mol; ΔE = 31 ± 1 kcal/mol
- NCC/C=C1\ONC1=O: activation energy 63 ± 1 kcal/mol; ΔE = -19 ± 1 kcal/mol
- NOC(=C=O)CC1CN1: activation energy 82 ± 1 kcal/mol; ΔE = 11 ± 1 kcal/mol

From C#CC(=C=C(C)SC)C=S
- C#C/C(C#CC)=C/SSC: activation energy 31 ± 1 kcal/mol; ΔE = -4 ± 1 kcal/mol  ([1,5] shift of a group)
- C#C/C(=C/S)C1=C(SC)C1: activation energy 50 ± 1 kcal/mol; ΔE = 15 ± 1 kcal/mol
- C#CC(C#CC)C=S.C=S: activation energy 52 ± 1 kcal/mol; ΔE = 37 ± 1 kcal/mol
- C#CC([C]S)=C=C(C)SC: activation energy 75 ± 1 kcal/mol; ΔE = 44 ± 1 kcal/mol  ([1,2] hydrogen shift)